Loss of acetylene: 6 computed examples (gas phase, electronic energies; products apart; closed-shell steps only; ±2 kJ/mol)

(barrier, reaction energy; kJ/mol)
- C=COC(=N)CNC → C#C.CNCC(N)=O: 215, 69
- C=CC(O)(S)C#CF → C#C.OC(S)=C=CF: 257, 92
- C=CO[C@@](C)(COC)[C@H](C)O → C#C.COC[C@](C)(O)[C@H](C)O: 334, 107
- C=CC(=C=O)C#N → C#C.N=C=C=C=O: 358, 239
- C=CC(=C=O)C#N → C#C.N#CC#CO: 361, 296
- C=COC1(OCC)CN1 → C#C.CCOC1(O)CN1: 365, 131